Easiest reactions found, calculated (gas phase, electronic energies; relative to separate molecules; products apart, ions in contact; closed-shell steps only; from a machine-learned potential)

{"reactant": "C#CN=C1CC(O)(Cl)C1", "reactions_kj_mol": [{"product": "C#CN=C1CC(=O)C1.Cl", "barrier": 162, "reaction_energy": 37, "error": 3, "type": "loss of hydrogen chloride"}, {"product": "C=C=NC1=CC(O)(Cl)C1", "barrier": 202, "reaction_energy": -26, "error": 3, "type": "[1,5] hydrogen shift"}]}

---

{"reactant": "[O-][N+]([O-])=CC(OO)c1cccs1", "reactions_kj_mol": [{"product": "[O-][N+]([O-])=C[C@@H]1O[C@]12C=CC=[S+]2.[OH-]", "barrier": 197, "reaction_energy": 162, "error": 9, "type": "loss of hydroxide"}, {"product": "[O-][N+]1=CC(OO)O1.[c-]1cccs1", "barrier": 324, "reaction_energy": 298, "error": 4}]}

---

{"reactant": "ClCN1C=CS1.OCC(Cl)=C=S", "reactions_kj_mol": [{"product": "OC/C(Cl)=C(/[S-])C1C=[S+]N1CCl", "barrier": 83, "reaction_energy": 43, "error": 10, "type": "addition"}]}

---

{"reactant": "CC1=C(Br)C(C)(O)S1", "reactions_kj_mol": [{"product": "CC(=S)/C(Br)=C(\\C)O", "barrier": 72, "reaction_energy": -14, "error": 2, "type": "ring opening"}, {"product": "CC(=S)/C(Br)=C(/C)O", "barrier": 105, "reaction_energy": -43, "error": 2, "type": "ring opening"}, {"product": "CC(=O)C(Br)C(C)=S", "barrier": 197, "reaction_energy": -29, "error": 3}, {"product": "CC(=O)S/C(C)=C/Br", "barrier": 330, "reaction_energy": -44, "error": 9}]}

---

{"reactant": "C=CN(CC#N)OC", "reactions_kj_mol": [{"product": "C=C=NC/C=N\\OC", "barrier": 185, "reaction_energy": 56, "error": 3, "type": "[3,3] sigmatropic shift"}, {"product": "C=C/N=C/C#N.CO", "barrier": 233, "reaction_energy": -73, "error": 2, "type": "loss of methanol"}, {"product": "C=C=N.C=C=NOC", "barrier": 317, "reaction_energy": 194, "error": 2}]}

---

{"reactant": "O=C1CC=CC1.O=NC#CCF", "reactions_kj_mol": [{"product": "O=C1C[C@@H]2C(CF)=C=NO[C@@H]2C1", "barrier": 83, "reaction_energy": -141, "error": 4, "type": "[4+2] cycloaddition"}, {"product": "N#CC(=O)CF.O=C1CC=CC1", "barrier": 95, "reaction_energy": -359, "error": 4}, {"product": "O=N/C=C(\\CF)OC1=CC=CC1", "barrier": 124, "reaction_energy": -147, "error": 4, "type": "addition"}]}